Computed reactions, easiest found (gas phase, electronic energies; products apart; closed-shell steps only; ±0.6 kcal/mol)

**C[C@H]1O[C@H](S)[C@](N)(Cl)N[C@H]1N**
  C[C@@H](O)[C@H](N)N[C@@](N)(Cl)C=S   activation energy 42.3 kcal/mol, ΔE +13.9 kcal/mol
  C[C@H]1O[C@H](S)C(N)=N[C@H]1N.Cl   activation energy 47.0 kcal/mol, ΔE +4.4 kcal/mol
  C[C@H]1O[C@H](S)C(=N)N[C@H]1N.Cl   activation energy 62.5 kcal/mol, ΔE +7.0 kcal/mol
  C[C@H](C=N)O[C@H](S)C(N)(N)Cl   activation energy 63.9 kcal/mol, ΔE +11.6 kcal/mol

**C=C(OC)O/C(=C\C)CCl**
  C=C[C@]1(CCl)O[C@@]1(C)OC   activation energy 52.1 kcal/mol, ΔE +2.4 kcal/mol
  C=CC(=C)OC(=C)OC.Cl   activation energy 56.2 kcal/mol, ΔE +16.0 kcal/mol
  C/C=C(/CCl)OC(=O)CC   activation energy 69.3 kcal/mol, ΔE -36.8 kcal/mol

**C=C/C(O)=C(\N)C#CC**
  CC#CC(=N)/C(O)=C\C   activation energy 32.5 kcal/mol, ΔE -3.2 kcal/mol
  C=CC(=O)C(N)=C=CC   activation energy 41.0 kcal/mol, ΔE -7.8 kcal/mol
  CC1=C=C(N)C(O)=CC1   activation energy 62.8 kcal/mol, ΔE +6.8 kcal/mol
  CC=C=C(N)C1(O)C=C1   activation energy 95.2 kcal/mol, ΔE +38.7 kcal/mol

**CCCC(=O)BN**
  CCCC1(O)BN1   activation energy 57.2 kcal/mol, ΔE +40.4 kcal/mol
  NB1CCCC1=O.[H][H]   activation energy 59.0 kcal/mol, ΔE +15.4 kcal/mol
  C=C.C=C(O)BN   activation energy 61.1 kcal/mol, ΔE +33.1 kcal/mol
  CCCC1OB1N   activation energy 62.9 kcal/mol, ΔE -6.0 kcal/mol
  CCC.N=[BH-]C#[O+]   activation energy 68.2 kcal/mol, ΔE +46.4 kcal/mol
  CC/C=C(\O)BN   activation energy 70.2 kcal/mol, ΔE +5.0 kcal/mol
  NBCCCC=O   activation energy 73.6 kcal/mol, ΔE +1.3 kcal/mol